Calculated relative energies of isomers, eV (electronic energies, gas phase; best shapes found; from a machine-learned potential, ±0.03 eV)

N[C@@]12CN1[C@H](NO)CC2=O  0.00
N=C1CN2O[C@@H]1C[C@H]2NO  1.18
NC1=C2CC(NO)N(C1)O2  3.09